Easiest reactions found, calculated (electronic energies, gas phase; reactants and products apart; machine-learned potential)

**COC(=O)OCC=O.O**
* COC(=O)O.O=CCO, activation energy 222 ± 2 kJ/mol; ΔE = -3 ± 2 kJ/mol
* CO.O=CCOC(=O)O, activation energy 280 ± 2 kJ/mol; ΔE = 18 ± 2 kJ/mol
* COC(=O)OC.O=CO, activation energy 316 ± 2 kJ/mol; ΔE = -45 ± 2 kJ/mol

**COC(=O)OCOc1ccccc1.O**
* CO.O=C(O)OCOc1ccccc1, activation energy 212 ± 2 kJ/mol; ΔE = 14 ± 2 kJ/mol
* COC(=O)OCOC1(O)C=CC=CC1, activation energy 291 ± 2 kJ/mol; ΔE = 62 ± 2 kJ/mol  (addition)
* COC(=O)OCO[C@H]1C=CC=C[C@@H]1O, activation energy 348 ± 2 kJ/mol; ΔE = 91 ± 2 kJ/mol  (addition)

**COC(=O)OCNC(C)=O.O**
* COC(=O)OCNC(C)(O)O, activation energy 188 ± 3 kJ/mol; ΔE = 25 ± 3 kJ/mol  (addition)
* COC(O)(O)OCNC(C)=O, activation energy 196 ± 3 kJ/mol; ΔE = 26 ± 3 kJ/mol  (addition)
* CC(=O)NCOC(=O)O.CO, activation energy 228 ± 3 kJ/mol; ΔE = 17 ± 3 kJ/mol
* CC(=O)NCO.COC(=O)O, activation energy 233 ± 3 kJ/mol; ΔE = 6 ± 3 kJ/mol